Computed reactions, easiest found (gas phase, no zero-point energy; relative to the pair in contact; products in contact; ±0.02 eV)

Start: BrC1CS1.CC(=O)[O-]

| product | barrier (eV) | reaction energy (eV) |
|---|---|---|
| CC(=O)OCC=S.[Br-] | 0.47 | -0.83 |
| CC(=O)OC(Br)C[S-] | 0.84 | -0.27 |
| CC(=O)OC1CS1.[Br-] | 1.07 | -0.76 |
| CC(=O)O.[S-]/C=C/Br | 1.67 | -0.47 |